Easiest reactions found, calculated (gas phase, electronic energies; reactants and products apart)

Reactant: CNC1(C)C=C(C)C(C)=CN1
Product: CN/C(C)=C\C(C)=C(\C)C=N
Reaction energy: 13 ± 1 kcal/mol
Barrier: 41 ± 1 kcal/mol

Reactant: CNC1(C)C=C(C)C(C)=CN1
Product: C.C/N=c1\cc(C)c(C)c[nH]1
Reaction energy: -3 ± 1 kcal/mol
Barrier: 70 ± 2 kcal/mol

Reactant: Cc1co[nH]sn1C#N.OC1CN=C1F
Product: C=C1[C@@H]([C@@]2(F)NC[C@H]2O)ONSN1C#N
Reaction energy: -20 ± 1 kcal/mol
Barrier: 35 ± 1 kcal/mol

Reactant: Cc1co[nH]sn1C#N.OC1CN=C1F
Product: C[C@@]1([C@@]2(F)N=C[C@@H]2O)CONSN1C#N
Reaction energy: -21 ± 1 kcal/mol
Barrier: 47 ± 1 kcal/mol

Reactant: CC1=CCP1C1=C(Cl)N1F
Product: CC1=CCP1C1(F)N=C1Cl
Reaction energy: -55 ± 1 kcal/mol
Barrier: 9 ± 1 kcal/mol

Reactant: CC1=CCP1C1=C(Cl)N1F
Product: C=C/C(C)=P/C1=C(Cl)N1F
Reaction energy: 2 ± 1 kcal/mol
Barrier: 23 ± 1 kcal/mol

Reactant: C=C(NOC)C(C)C
Product: C=O.CC(=N)C(C)C
Reaction energy: -28 ± 1 kcal/mol
Barrier: 32 ± 1 kcal/mol

Reactant: C=C(NOC)C(C)C
Product: CO/N=C(/C)C(C)C
Reaction energy: -15 ± 1 kcal/mol
Barrier: 53 ± 1 kcal/mol